[R]CC[N+](C)(C)[O-] ([1,2] shift of a group): calculated barriers for 8 substituents R (gas phase, electronic energies; closed-shell steps only; lowest routes found; ±3 kJ/mol)

R = 4-pyridyl: C[N+](C)([O-])CCc1ccncc1 → CON(C)CCc1ccncc1

R,barrier / kJ/mol,reaction energy / kJ/mol
4-pyridyl,259,-33
acetyl,277,-31
hydroxymethyl,270,-24
carboxy,260,-41
isopropenyl,262,-39
isopropyl,261,-33
acetoxy,260,-32
amino,269,-32